C=C(C)C(C)=O with 6 partners: lowest computed barriers found (electronic energies, gas phase; relative to separate molecules; machine-learned potential)

barrier and reaction energy in kJ/mol
formonitrile oxide → CC(=O)C1(C)CC=NO1   42 ± 3   -191 ± 3
furan → CC(=O)[C@]1(C)C[C@@H]2C=C[C@H]1O2   86 ± 2   -40 ± 2
1-methoxybutadiene → CO[C@H]1C=CC[C@](C)(C(C)=O)C1   98 ± 2   -160 ± 2
ethanol → C=C(C)C(C)(O)OCC   148 ± 2   -32 ± 2
phosphine → C/C(O)=C(\C)CP   158 ± 2   -47 ± 2
water → C=C(C)C(C)(O)O   162 ± 1   -22 ± 1